Substituent effects on [R]C#C with chloride (addition), calculated (gas phase, no zero-point energy; relative to the pair in contact; lowest routes found)

R = phenyl: C#Cc1ccccc1.[Cl-] → Cl/C=[C-]/c1ccccc1

R,barrier / kJ/mol,reaction energy / kJ/mol
4-nitrophenyl,63 ± 4,+60 ± 4
methylsulfinyl,83 ± 2,+51 ± 2
phenyl,131 ± 3,+126 ± 3
4-methoxyphenyl,140 ± 3,+134 ± 3
hydroxymethyl,144 ± 1,+137 ± 1
propargyl,157 ± 2,+145 ± 2
aminomethyl,164 ± 2,+155 ± 2
allyl,175 ± 2,+162 ± 2